Substituent effects on [R]CBr with 2-methoxybutadiene (addition), calculated (electronic energies, gas phase; relative to separate molecules; closed-shell steps only; lowest routes found; machine-learned potential, ±0.7 kcal/mol)

R = trifluoromethoxy: C=CC(=C)OC.FC(F)(F)OCBr → CO/C(C)=C/CC(Br)OC(F)(F)F

R,barrier / kcal/mol,reaction energy / kcal/mol
chloro,49.3,-25.9
difluoromethyl,53.5,-23.2
trifluoromethyl,49.1,-24.0
mercapto,47.8,-25.6
trifluoromethoxy,52.3,-27.0
hydroxy,55.5,-28.1